Calculated reaction energies (electronic energies, gas phase; products apart; closed-shell steps only; ±0.6 kcal/mol)

**C/C([SiH3])=C(\C)C(C)(C)C**
→ C.C=C(C)/C(C)=C(/C)[SiH3]: energy change 12.9 kcal/mol  (loss of methane)
→ C.CC(=[SiH2])C(C)=C(C)C: energy change 31.9 kcal/mol  (loss of methane)
→ C.CC(C)(C)C#CC[SiH3]: energy change 21.6 kcal/mol  (loss of methane)